Lowest calculated barriers found (electronic energies, gas phase; products apart; ±0.6 kcal/mol)

Reactant: CC1(F)CSC=CN1
Product: CC1=NC=CSC1.F
Reaction energy: 13.0 kcal/mol
Barrier: 42.3 kcal/mol

Reactant: CC1(F)CSC=CN1
Product: CC1=CSC=CN1.F
Reaction energy: 19.9 kcal/mol
Barrier: 45.2 kcal/mol

Reactant: CC1(F)CSC=CN1
Product: C=C1CSC=CN1.F
Reaction energy: 17.5 kcal/mol
Barrier: 47.0 kcal/mol

Reactant: CC1(F)CSC=CN1
Product: CC1(F)C[SH+]C=C[N-]1
Reaction energy: 45.6 kcal/mol
Barrier: 56.4 kcal/mol

Reactant: CC1(F)CSC=CN1
Product: C=C1CSCC=N1.F
Reaction energy: 21.0 kcal/mol
Barrier: 69.6 kcal/mol

Reactant: CC1(F)CSC=CN1
Product: CC(C)(F)/N=C\C=S
Reaction energy: 20.4 kcal/mol
Barrier: 92.3 kcal/mol

Reactant: CC1(F)CSC=CN1
Product: CS/C=C\N=C(\C)F
Reaction energy: 14.7 kcal/mol
Barrier: 102.6 kcal/mol

Reactant: CC1(F)CSC=CN1
Product: CS/C=C\N=C(/C)F
Reaction energy: 17.3 kcal/mol
Barrier: 105.7 kcal/mol